Calculated barriers (gas phase, electronic energies; relative to separate molecules; from a machine-learned potential, ±0.8 kcal/mol)

CNC.N#CCc1ccco1
1. CN(C)C(=N)Cc1ccco1; barrier 46 kcal/mol
2. CN(C)C1(CC#N)CC=CO1; barrier 55 kcal/mol
3. CN(C)N[C]Cc1ccco1; barrier 88 kcal/mol


CNC.N#CCS
1. CN(C)C(=N)CS; barrier 44 kcal/mol